Addition: 10 computed examples (electronic energies, gas phase; relative to separate molecules; closed-shell steps only; machine-learned potential)

barrier, reaction energy in kcal/mol
CC1=CC1.Oc1ccccc1 → CC1(C2C=CC=CC2=O)CC1: 23.3 ± 0.4, -29.7 ± 0.5
C=CO.FC1=CC1 → C=COC1(F)CC1: 40.5 ± 0.5, -49.1 ± 0.5
CC1=CC1.CCO → CCOC1(C)CC1: 40.7 ± 0.3, -40.9 ± 0.3
C1=C(Oc2ccccc2)C1.c1ccncc1 → C1=C[C@@H]([C@H]2C=C2Oc2ccccc2)CN=C1: 44.3 ± 1.2, +6.7 ± 1.1
CC(C)(C)C1=CC1.F → CC(C)(C)[C@@H]1C[C@H]1F: 44.6 ± 0.6, -32.9 ± 0.6
C1=C(c2ccco2)C1.O → O[C@@H]1C[C@H]1c1ccco1: 47.9 ± 0.4, -33.2 ± 0.4
C1=C(c2ccco2)C1.O → OC1(c2ccco2)CC1: 48.3 ± 0.4, -33.7 ± 0.4
CNC(=S)CCl.OC(=S)Br → C/N=C(/CCl)SSC(O)Br: 52.5 ± 0.7, -1.5 ± 0.7
Clc1ccc(C2=CC2)cc1.O=CO → O=COC1(Cl)C=CC(C2=CC2)=CC1: 54.5 ± 0.9, +21.2 ± 0.9
C#N.CC(=O)C1=CC1 → CC(=O)C1=C(C=N)C1: 91.1 ± 0.6, -12.2 ± 0.6